Isomers by computed energy, kcal/mol (gas phase, no zero-point energy; best shapes found; machine-learned potential, ±0.6 kcal/mol)

CCOCCCC(N)=S < CCOCCSC(C)=N < C=C(N)SCCOCC < C=C([NH-])[SH+]CCOCC
0.0, 8.7, 15.9, 72.4

S=C=C(C(S)Br)N1CCCO1 < O=NCCCC(=C=S)C(S)Br < BrC1S/C1=C/SN1CCCO1 < SC(Br)C#CSN1CCCO1
0.0, 3.8, 6.1, 16.0

C[C@H]1COC(=O)[C@H]1Cl < C=CCC(Cl)C(=O)O < C=CCO/C(O)=C/Cl
0.0, 8.5, 42.7

BC1(F)C=C(C)CC1 < BCC1(F)CCC1=C < B[C@H]1[C@@]2(C)CC[C@@]12F < B=C[C@]1(F)CC[C@H]1C
0.0, 21.1, 27.1, 33.5

CC1(F)CCOC1=O < C[C@H](F)[C@H]1COC1=O < C[C@@]1(F)C(=O)[C@@H]1CO < C[C@]1(F)[C@H]2CO[C@]21O
0.0, 13.5, 56.4, 58.0

C=C/C=C/C(=N)O < C=C/C=C\C(=N)O < NC(=O)C1C=CC1 < N=C(O)C1C=CC1 < N[C@@]1(O)[C@H]2C=C[C@H]21
0.0, 2.5, 2.6, 13.6, 47.2